Calculated reaction energies (electronic energies, gas phase; relative to separate molecules; products apart, ions in contact; closed-shell steps only; machine-learned potential, ±0.6 kcal/mol)

CC/C(=C\N)C(O)ON

| product | reaction energy (kcal/mol) |
|---|---|
| C.C=C(C=N)C(O)ON | 18.6 |

CCCC(=N)Br.CSN(C)N=S

| product | reaction energy (kcal/mol) |
|---|---|
| CC/C=C(\Br)NN(S)N(C)SC | 20.2 |

CC1=NCC1.N#CC/C=N/O

| product | reaction energy (kcal/mol) |
|---|---|
| CC1(/N=C/C/C=N/O)CC=N1 | -3.7 |

C[C@]12C[C@H]1C(=S)S2

| product | reaction energy (kcal/mol) |
|---|---|
| CC(=S)CC=C=S | 2.6 |
| CC1=CC(=S)SC1 | -32.1 |
| C=C1CC=C(S)S1 | -14.2 |
| CC1=CC1.S=C=S | 24.5 |

C1=C[C@H]2CO[C@@H](C1)S2

| product | reaction energy (kcal/mol) |
|---|---|
| C=C/C=C\COC=S | 20.7 |
| SC1CC=CC=CO1 | 9.6 |
| S=CCC1C=CCO1 | 17.2 |
| SC1CC=C=CCO1 | 45.0 |

C#CCC1=C(N)CC(C)NC1

| product | reaction energy (kcal/mol) |
|---|---|
| C#CC/C(CN)=C(N)/C=C\C | 17.2 |
| C#CC/C=C(\N)CC(C)N=C | 17.1 |
| C#CC/C(C/N=C/C)=C(/C)N | 14.1 |

C=C(C)[C@]1(Cl)OC[C@H]1C

| product | reaction energy (kcal/mol) |
|---|---|
| C=C(C)/C(Cl)=C/C.C=O | 13.0 |
| C=C(C)C(=O)Cl.C=CC | -0.6 |
| C=C(C)C(=O)C(C)CCl | -18.0 |
| C=C(C)C1=C(C)C[OH+]1.[Cl-] | 63.7 |

C[C@H]1[C@H](Cl)[C@H]1Br.N=C/C(O)=C/O

| product | reaction energy (kcal/mol) |
|---|---|
| C[C@H]1[C@H](Cl)[C@]1(Br)N/C=C(/O)CO | -11.0 |